Calculated reactions, lowest barriers found (electronic energies, gas phase; products apart)

reaction, barrier, reaction energy (kcal/mol)
C=COC/C=C\Cc1ccccc1 -> C=CC(CC=O)Cc1ccccc1 | 32.9 ± 0.5 | -18.0 ± 0.5
C=COC/C=C\Cc1ccccc1 -> C=C=CCc1ccccc1.CC=O | 59.0 ± 0.6 | 15.8 ± 0.6
C=COC(/C=C\C=O)C(C)=O -> C=CO/C(=C/C=C\O)C(C)=O | 30.4 ± 0.5 | 0.8 ± 0.5
C=COC(/C=C\C=O)C(C)=O -> CC(=O)[C@H]1O[C@H]2C[C@@H]1C=CO2 | 31.3 ± 0.4 | -26.7 ± 0.5
C=COC(/C=C\C=O)C(C)=O -> C=CO[C@H]1[C@@H]2C=CO[C@@]1(C)O2 | 37.7 ± 0.5 | 15.4 ± 0.5
C=COC(/C=C\C=O)C(C)=O -> C=C1O[C@H](C)O[C@@H]1/C=C\C=O | 56.5 ± 0.4 | -6.5 ± 0.5
C=COC(/C=C\C=O)C(C)=O -> C=COC(/C=C\C=O)=C(\C)O | 68.3 ± 0.5 | 5.9 ± 0.5
C=C/C=C/C(C)OC=C -> C=CC(/C=C/C)CC=O | 32.3 ± 0.4 | -10.7 ± 0.4
C=C/C=C/C(C)OC=C -> C=C/C=C/C=C.CC=O | 45.9 ± 0.4 | 4.0 ± 0.4
C=C/C=C/C(C)OC=C -> C=CO/C(C)=C\C=C/C | 73.4 ± 0.4 | -2.8 ± 0.4
C=C/C=C/C(C)OC=C -> C=CO[C@H]1C[C@@H]1/C=C\C | 74.4 ± 0.4 | 10.2 ± 0.4
C=C/C=C/C(C)OC=C -> C=C1CC=CCC(C)O1 | 83.0 ± 0.5 | -14.5 ± 0.4
C=C/C=C/C(C)OC=C -> C=CC[C@H]1C=CO[C@@H]1C | 90.2 ± 0.4 | -14.9 ± 0.4
C=COC(C#N)/C=C\OC -> COC(/C=C/C#N)CC=O | 27.3 ± 0.7 | -20.8 ± 0.7
C=COC(C#N)/C=C\OC -> CO/C=C\C=C=NCC=O | 36.9 ± 0.7 | 8.7 ± 0.7
C=COC(/C=C/[SiH3])OC -> CO/C=C/C([SiH3])CC=O | 26.4 ± 0.6 | -13.4 ± 0.6
C=COC(/C=C/[SiH3])OC -> C=CO/C=C\C[SiH3].C=O | 49.1 ± 0.6 | 12.1 ± 0.6
C=COC(/C=C/[SiH3])OC -> C=COC=C=C[SiH3].CO | 79.9 ± 0.6 | 33.0 ± 0.6
C=COC(/C=C/[SiH3])OC -> C[C@H]1CO[C@H](/C=C/[SiH3])O1 | 92.8 ± 0.7 | -21.4 ± 0.6
C=COC(/C=C\F)[N+](=O)[O-] -> F/C=C\[C@H]1O[C@@H]2CON1O2 | 37.6 ± 0.8 | -3.9 ± 0.7
C=COC(/C=C\F)[N+](=O)[O-] -> F/C=C\[C@H]1O[C@H]2CON1O2 | 38.2 ± 0.8 | -3.2 ± 0.7
C=COC(/C=C\F)[N+](=O)[O-] -> O=CCO/[N+]([O-])=C/C=C\F | 43.4 ± 0.7 | 0.7 ± 0.7
C=COC(/C=C\F)[N+](=O)[O-] -> C=COC(/C=C\F)ON=O | 50.0 ± 0.7 | -1.7 ± 0.7
C=COC(/C=C\F)[N+](=O)[O-] -> C=COC=C=CF.O=NO | 54.1 ± 0.7 | 32.7 ± 0.7
C=COC/C=C\CC#N -> C=CC(CC#N)CC=O | 32.2 ± 0.6 | -17.8 ± 0.6
C=COC/C=C\CC#N -> N#CCC1C=COCC1 | 71.8 ± 0.6 | -26.0 ± 0.6
C=COC/C=C/N(C)C -> C=CC(CC=O)N(C)C | 27.8 ± 0.6 | -8.7 ± 0.6
C=COC/C=C/N(C)C -> C=C=O.C=CCN(C)C | 44.8 ± 0.6 | 11.1 ± 0.6
C=COC/C=C/N(C)C -> C=C[C]N(C)C.CC=O | 52.0 ± 0.6 | 37.0 ± 0.6
C=COC/C=C/N(C)C -> C=C=CN(C)C.CC=O | 61.9 ± 0.6 | 20.7 ± 0.7
C=COC/C=C/N(C)C -> C=CO[C@H]1C[C@@H]1N(C)C | 80.3 ± 0.6 | 12.3 ± 0.6